Computed activation energies (gas phase, electronic energies; relative to separate molecules; closed-shell steps only; machine-learned potential)

reaction, barrier (kcal/mol)
CN1NC=C1Cl.O=C1CC1(O)O>>C[NH+]1N=C[C-]1Cl.O=C1CC1(O)O  20 ± 1
CN1NC=C1Cl.O=C1CC1(O)O>>CN1NC=C1Cl.O.O=C1CC1=O  26 ± 1
CCC(N)C=C=O>>CC/C=C\C(N)=O  41 ± 1
CCC(N)C=C=O>>C#CO.CCC=N  49 ± 1
CCC(N)C=C=O>>CCC([NH3+])C#C[O-]  54 ± 1
CCC(N)C=C=O>>CCC(=O)/C=C/N  64 ± 1
CCC(N)C=C=O>>CCC1CC(=O)N1  65 ± 1
CCC(N)C=C=O>>N[C@@H]1CC[C@@H]1C=O  67 ± 2
CC(S)CCC1(Cl)CC1>>C=C[C@@H](Cl)CC[C@@H](C)S  70 ± 1
CC(S)CCC1(Cl)CC1>>CC(S)CCC1=CC1.Cl  72 ± 1
CC(S)CCC1(Cl)CC1>>C.S=CCCC1(Cl)CC1  90 ± 2
CC(S)CCC1(Cl)CC1>>CC=S.CCC1(Cl)CC1  91 ± 1
O=C1N=C2[C@@H]([C@H]1O)C2(O)O>>O=C(O)C1=CC(O)C(=O)N1  1 ± 1
O=C1N=C2[C@@H]([C@H]1O)C2(O)O>>[C-]#[N+]C(=O)C(O)C=C(O)O  10 ± 1
CC1(C(=S)CBr)CCC1=N>>C/C(CCC#N)=C(\S)CBr  22 ± 1
CC1(C(=S)CBr)CCC1=N>>CC1(/C([S-])=C\Br)CCC1=[NH2+]  34 ± 1
CC1(C(=S)CBr)CCC1=N>>C/C(CC=C=N)=C(/S)CBr  43 ± 1
CC1(C(=S)CBr)CCC1=N>>C=C1CCC1=N.S=CCBr  70 ± 1
CC1(C(=S)CBr)CCC1=N>>CC1=CCC1=N.S=CCBr  74 ± 1
CC1(C(=S)CBr)CCC1=N>>C[C@@]1(C(=S)CBr)C[C@H]1C=N  81 ± 2
CC1(C(=S)CBr)CCC1=N>>CCC(C)(C#N)C(=S)CBr  85 ± 1
CCCC(CCCl)NC>>C=CC(CCC)NC.Cl  61 ± 1
CCOC(O)Cl.CN(CN)CF>>CCOC=O.CN(C[NH3+])CF.[Cl-]  0 ± 1
C/C(CN)=N/N.C=C1COC=N1>>C=C1COC(NC/C(C)=N\N)N1  42 ± 1
C/C(CN)=N/N.C=C1COC=N1>>C[C@@]1(CN)[C@@H]2N=C(CO2)CN1N  59 ± 1